Loss of nitrogen, calculated (electronic energies, gas phase; products apart; closed-shell steps only; ±0.03 eV)

(barrier, reaction energy; eV)
N=NSC1COO1 | N#N.OOCC=S | 0.51 | -2.71
CCOC1=C(C(P)N=N)CC1 | CCOC1CC/C1=C\P.N#N | 0.52 | -2.29
N=NSC1COO1 | N#N.SC1COO1 | 1.05 | -2.49
CCOC1=C(C(P)N=N)CC1 | CCO[C@]12CC[C@H]1[C@H]2P.N#N | 1.37 | -1.92
N=NC1=C(F)OC2NN12 | FC1=[C-][NH+]2NC2O1.N#N | 1.83 | -0.05